Computed reactant, transition state and product (gas phase, electronic energies; from a machine-learned potential, ±0.6 kcal/mol)

C[SiH2]/C=N/C=C(/N)S → C[SiH2]/C=N/C=C(/[NH3+])[S-] ([1,3] hydrogen shift)

Reactant (Å):
C 0.4 2.6 1.6
Si 0.9 1.0 2.4
C 0.5 -0.4 1.3
N 0.1 -0.3 0.1
C -0.2 -1.4 -0.7
C -0.6 -1.2 -1.9
N -1.0 -2.2 -2.7
S -0.7 0.4 -2.6
H -0.7 2.6 1.4
H 0.6 3.5 2.2
H 0.8 2.7 0.6
H 2.4 1.1 2.7
H 0.3 0.9 3.7
H 0.7 -1.5 1.7
H -0.0 -2.4 -0.3
H -0.7 -2.2 -3.7
H -0.8 -3.1 -2.3
H -1.6 0.1 -3.6

Transition state (Å), 34.9 kcal/mol above it:
C 0.7 2.6 1.7
Si 1.2 0.9 2.4
C 0.7 -0.4 1.2
N 0.1 -0.1 0.1
C -0.3 -1.1 -0.8
C -0.9 -0.9 -1.9
N -1.3 -2.0 -2.8
S -1.5 0.5 -2.7
H -0.4 2.6 1.5
H 0.9 3.4 2.3
H 1.2 2.7 0.7
H 2.6 0.9 2.6
H 0.5 0.7 3.7
H 0.9 -1.5 1.4
H -0.0 -2.2 -0.5
H -0.5 -2.4 -3.2
H -2.0 -2.6 -2.4
H -1.8 -0.9 -3.5

Product (Å), at 23.8 kcal/mol:
C 0.7 2.6 1.7
Si 1.2 0.9 2.4
C 0.7 -0.4 1.1
N 0.1 -0.0 0.1
C -0.3 -1.0 -0.8
C -1.0 -0.7 -2.0
N -1.3 -1.9 -2.8
S -1.6 0.7 -2.7
H -0.3 2.6 1.6
H 1.0 3.3 2.5
H 1.2 2.8 0.8
H 2.7 0.8 2.6
H 0.5 0.6 3.7
H 0.9 -1.5 1.3
H -0.1 -2.1 -0.6
H -0.5 -2.4 -3.1
H -1.9 -2.6 -2.3
H -1.8 -1.5 -3.6

Changing bonds at start, saddle and product (Å; atoms numbered as listed): S8–H18 1.34, 1.69, 2.44; N7–H18 2.50, 1.29, 1.02